Isomers, calculated energies in kcal/mol (electronic energies, gas phase; best shapes found; ±0.6 kcal/mol)

C[C@@H]1CN=CC(=O)[C@@H]1Cl < O=C1C=NCCCC1Cl < C=C[C@@H](Cl)[C@H]1C=NCO1 < C=CC(Cl)C(=O)CN=C < C=C/C(Cl)=C(\O)CN=C < C=CC(Cl)/C([O-])=C/[NH+]=C < C=C/C(Cl)=C(/[O-])C[NH+]=C
0.0, 7.2, 19.1, 25.9, 28.2, 36.2, 63.4

CC/C(CC(C)=O)=N/O < CCC(/C=C/CO)=N/O < CCC(/C=C\CO)=N/O < CC/C(CC1CO1)=N/O < CC[C@@H](C[C@@H]1CO1)N=O
0.0, 17.1, 19.0, 28.7, 46.6

CC/C(=N/O)c1ccccc1 < CC/C(=[NH+]/[O-])c1ccccc1 < CCC1=NO[C@@H]2C=CC=C[C@@H]12
0.0, 8.0, 31.2

CC(=N)COC=S < C=C(C)NSC=O < C[C@@]12CO[C@@H]1SN2
0.0, 1.9, 31.3

OSC(Br)(CS)OCF < OSCC(S)(Br)OCF < O=[SH]C(Br)(CS)OCF
0.0, 8.0, 17.2

CC(=O)NC/C(=N/O)C(F)F < CC(=O)NC/C(=[NH+]/[O-])C(F)F < C/C(O)=N/C/C(=N/O)C(F)F < CC(=O)NCC(N=O)C(F)F
0.0, 6.0, 13.4, 14.4

C=C(Br)/C=C1/[C@@H](C=O)[C@@]1(N)O < C=C(Br)/C=C1/[C@@H](C=O)[C@]1(N)O < C=C(Br)C#CC(N)(O)/C=C/O
0.0, 0.5, 10.8

CCC(C)C(N)=S < CC/C(C)=C(/N)S < CC/C(C)=C(/[NH3+])[S-]
0.0, 16.8, 37.9

C=C=C1CSC=N1 < C#CC1=NCSC1 < C#C/C(=C/S)N=C < C#CC1(N=C)CS1 < C#CC(C=S)N=C < C#C[C-]1CSC=[NH+]1
0.0, 4.8, 21.2, 28.0, 33.7, 35.4

CS(=O)(=O)C/C(=N/O)B(O)O < CS(=O)(=O)CC([NH+]=O)=[B-](O)O < CS(=O)(=O)CC(N=O)B(O)O < CS(=O)(O)=C/C(=N/O)B(O)O < C=S(=O)(O)C/C(=N/O)B(O)O
0.0, 4.4, 18.1, 38.4, 46.9